Computed reactant, transition state and product (electronic energies, gas phase; ±0.6 kcal/mol)

C#CC(=O)C(C)(Br)C(C)=O → C/C(Br)=C(\C)OC=C=C=O ([3,3] sigmatropic shift)

Start (Å)
C -2.5 -0.8 -1.8
C -1.9 -0.1 -1.0
C -1.2 0.6 0.0
O -1.8 1.1 1.0
C 0.3 0.8 -0.2
C 0.9 1.5 1.0
Br 0.4 1.9 -1.8
C 0.9 -0.6 -0.4
C 0.8 -1.5 0.7
O 1.5 -0.9 -1.4
H -3.0 -1.4 -2.6
H 0.8 0.9 1.9
H 2.0 1.6 0.8
H 0.5 2.5 1.1
H 0.9 -2.6 0.3
H -0.2 -1.4 1.2
H 1.6 -1.3 1.4

Saddle point (Å), 41.8 kcal/mol above the start
C -1.5 -0.9 -1.8
C -2.1 -0.1 -1.1
C -1.6 0.7 -0.0
O -2.0 1.4 0.8
C 0.4 0.8 -0.2
C 0.8 1.5 1.1
Br 0.5 2.0 -1.7
C 0.5 -0.6 -0.4
C 0.8 -1.5 0.7
O 0.2 -1.1 -1.6
H -1.6 -1.6 -2.6
H 0.7 0.8 1.9
H 1.9 1.7 1.0
H 0.3 2.4 1.2
H 0.8 -2.5 0.3
H 0.1 -1.4 1.5
H 1.8 -1.3 1.1

Product (Å), 9.9 kcal/mol from the start
C -1.5 -0.8 -1.7
C -2.3 -0.2 -0.9
C -2.3 0.5 0.2
O -2.4 1.2 1.1
C 0.9 0.8 -0.3
C 1.6 1.4 0.8
Br 0.7 1.9 -1.8
C 0.4 -0.5 -0.3
C 0.4 -1.5 0.7
O -0.1 -1.0 -1.5
H -1.8 -1.3 -2.6
H 1.7 0.8 1.7
H 2.5 1.8 0.6
H 1.0 2.3 1.2
H 0.9 -2.4 0.4
H -0.6 -1.8 1.0
H 0.9 -1.1 1.7

Bond lengths, start to saddle to product (Å; atoms in order): C3-C5 1.53, 2.02, 3.25; C1-O10 4.03, 1.76, 1.35


C=CC1=C(C)OC/C(=C\O)O1 → C=C[C@]1(C(C)=O)OC(=C)[C@H]1O ([3,3] sigmatropic shift)

Start (Å)
C -0.6 0.4 -3.1
C -1.2 0.4 -1.9
C -0.5 0.2 -0.6
C -1.1 0.2 0.6
C -2.5 0.3 0.9
O -0.4 0.1 1.8
C 1.0 0.5 1.6
C 1.5 -0.2 0.4
C 2.5 -1.1 0.3
O 3.4 -1.5 1.3
O 0.9 0.1 -0.8
H -1.2 0.5 -4.0
H 0.5 0.2 -3.2
H -2.3 0.5 -1.8
H -2.8 1.2 1.4
H -2.8 -0.6 1.6
H -3.1 0.2 -0.0
H 1.1 1.5 1.5
H 1.5 0.2 2.5
H 2.8 -1.6 -0.6
H 3.1 -1.1 2.2

Saddle point (Å), 40.1 kcal/mol above the start
C -0.1 0.1 -3.0
C -0.9 0.2 -1.9
C -0.3 0.6 -0.6
C -1.0 0.7 0.6
C -2.4 0.1 0.9
O -0.5 1.3 1.6
C 1.6 0.8 1.7
C 1.5 0.2 0.5
C 1.5 -1.1 0.2
O 1.9 -2.1 1.0
O 1.0 1.0 -0.6
H -0.6 -0.2 -3.9
H 0.9 0.4 -3.0
H -1.9 -0.1 -1.9
H -3.0 0.8 1.3
H -2.2 -0.8 1.6
H -2.8 -0.3 -0.0
H 1.7 1.8 1.8
H 1.8 0.2 2.6
H 1.2 -1.5 -0.8
H 2.2 -1.7 1.8

Product (Å), 0.7 kcal/mol from the start
C -0.0 0.3 -2.7
C -0.5 -0.2 -1.6
C -0.1 0.2 -0.3
C -1.3 0.5 0.7
C -2.6 -0.2 0.5
O -1.1 1.3 1.6
C 2.9 0.7 1.1
C 1.7 0.4 0.5
C 0.8 -0.8 0.5
O 0.4 -1.4 1.7
O 0.9 1.2 -0.2
H -0.3 0.0 -3.7
H 0.7 1.1 -2.6
H -1.3 -1.0 -1.7
H -3.2 0.0 1.4
H -2.4 -1.3 0.5
H -3.1 0.1 -0.4
H 3.3 1.7 1.0
H 3.4 -0.1 1.7
H 1.1 -1.6 -0.1
H 0.3 -0.7 2.4

Bond lengths, start to saddle to product (Å; atoms in order): O6-C7 1.42, 2.16, 4.08; C3-C9 3.45, 2.68, 1.58